[1,2] shift of a group, calculated (electronic energies, gas phase; closed-shell steps only; machine-learned potential, ±0.6 kcal/mol)

reaction energy in kcal/mol
CC(C)C(C)(S)Br → C[C-]([SH+]Br)C(C)C: 25.6
C=COC(C)OONCC → C=COC(C)O[NH+]([O-])CC: -16.0
CC[C@H](C(C)C)[C@@H](F)ON → CC[C@H](C(C)C)[C@@H](F)[NH2+][O-]: 23.4
COC1C=CNC=C1 → COC1C=C[CH-][NH+]=C1: 21.5
O=C1C=CC([O-])(F)C(Cl)=C1 → O=C1C(Cl)=CC([O-])=CC1F: 5.1
CCCSC(O)O → CCC[S+](O)[CH-]O: 50.5
N[C@]1(O)[C@H](F)[C@@H](S)[C@@]1(S)Br → NC1(O)[C-]([SH+]Br)C(S)C1F: 28.8
FC1C=CNC=C1 → FC1C=C[CH-][NH+]=C1: 18.5
O[C@H]1CC=C[C@@H](Br)S1 → OC1CC=C[CH-][S+]1Br: 14.2
CSC1C(=O)OC([O-])=C1[Si](C)(C)C → CSC1([O-])C=C([Si](C)(C)C)C(=O)O1: 15.9
C[C@H]1S[C@@H]2OC=C1O2 → C[C@H]1S[C@H]2O[C][C@@H]1O2: -1.6
CC(C)(CBr)N=O → C/C(CBr)=[N+](\C)[O-]: -1.4